Computed reactions and their energies (gas phase, electronic energies; ±0.03 eV)

reaction, reaction energy (eV)
C/C=C\C1=CNC1C -> C/C=C\C(C=N)=C/C | -0.73
O=C1CC(=O)N(S)C(=O)N1 -> O=C1CC(O)=NC(=O)N1S | 0.56
O=C1CC(=O)N(S)C(=O)N1 -> O=C1CC(=O)N(S)C(O)=N1 | 0.83
O=C1CC(=O)N(S)C(=O)N1 -> O=C=CC(=O)NC(=O)NS | 1.00
O=C1CC(=O)N(S)C(=O)N1 -> O=C=NC(=O)CC(=O)NS | 0.83
O=C1CC(=O)N(S)C(=O)N1 -> CC(=O)N(S)C(=O)N=C=O | 0.86
NC[C@]12CC[C@@]1(Br)C2 -> C=C1CCC1(Br)CN | -0.33
NC[C@]12CC[C@@]1(Br)C2 -> N/C=C1\CCC(Br)C1 | -1.40
NC[C@]12CC[C@@]1(Br)C2 -> C=C(Br)CC(=C)CN | -0.43
NC[C@]12CC[C@@]1(Br)C2 -> CC1(CN)CC=C1Br | -0.27